Calculated reaction energies (gas phase, no zero-point energy; reactants and products apart; ±3 kJ/mol)

# C/C=C(\C)C(C)C(=O)NC
  C/C=C(\C)C(C)/C(O)=N\C   reaction energy 62 kJ/mol
  C/C=C(\C)CC.CN=C=O   reaction energy 81 kJ/mol
  C[C@@H]1[C@@H](C)N(C)C(=O)[C@@H]1C   reaction energy -69 kJ/mol
  C/C=C(\O)NC.CC#CC   reaction energy 243 kJ/mol


# NC(=O)c1ccc(C(F)(F)F)s1
  N=C(O)c1ccc(C(F)(F)F)s1   reaction energy 48 kJ/mol
  N=C([O-])C1=[S+]C(C(F)(F)F)=CC1   reaction energy 274 kJ/mol
  FC(F)(F)c1cccs1.N=C=O   reaction energy 71 kJ/mol
  O=C1N[C@@]12C=C[C@@H](C(F)(F)F)S2   reaction energy 222 kJ/mol
  NC(=O)C(=S)C=C=CC(F)(F)F   reaction energy 193 kJ/mol


# CN1CCB1O.F/C=C1\NS1
  C[NH+]1CC[B-]1(O)C(F)C1=NS1   reaction energy -72 kJ/mol